Easiest reactions found, calculated (gas phase, no zero-point energy; reactants and products apart; closed-shell steps only; machine-learned potential)

# CCC(C)(F)/C=C(\Cl)Br
- C/C(F)=C\C(Cl)Br.C=C: barrier 64.1 ± 0.6 kcal/mol, ΔE 25.3 ± 0.6 kcal/mol

# C=C(S)C(C)=N.F/C(Cl)=C1/SN2SN12
- C=C(SC(F)(Cl)C1=NN(S)S1)C(C)=N: barrier 21.5 ± 2.2 kcal/mol, ΔE -44.4 ± 1.0 kcal/mol
- CC(=N)C(=[SH+])CC(F)(Cl)C1=NN([S-])S1: barrier 21.8 ± 2.2 kcal/mol, ΔE -28.3 ± 2.2 kcal/mol

# BO.NCc1ccc[nH]1
- NCc1cccn1BO.[H][H]: barrier 31.0 ± 0.6 kcal/mol, ΔE -18.8 ± 0.6 kcal/mol
- NC[C@H]1C=C[C@H](BO)N1: barrier 36.1 ± 0.6 kcal/mol, ΔE -4.5 ± 0.6 kcal/mol
- BOC1(CN)CC=CN1: barrier 40.4 ± 0.7 kcal/mol, ΔE 5.9 ± 0.6 kcal/mol

# F[C@]1(S)SCO[C@H]1Cl
- F.S=C1SCOC1Cl: barrier 38.4 ± 0.6 kcal/mol, ΔE -0.1 ± 0.6 kcal/mol
- FC(=S)C(Cl)OCS: barrier 46.9 ± 0.6 kcal/mol, ΔE 11.1 ± 0.6 kcal/mol
- FC(=S)SCOCCl: barrier 79.4 ± 0.6 kcal/mol, ΔE 8.6 ± 0.6 kcal/mol

# BC.c1cc[nH]c1
- CBC1C=CNC1: barrier 10.5 ± 0.5 kcal/mol, ΔE -8.3 ± 0.5 kcal/mol
- CBC1C=CCN1: barrier 29.7 ± 0.5 kcal/mol, ΔE -2.8 ± 0.5 kcal/mol
- B[C@H]1NC=C[C@H]1C: barrier 35.4 ± 0.5 kcal/mol, ΔE 5.5 ± 0.5 kcal/mol
- Bn1cccc1.C: barrier 39.6 ± 0.5 kcal/mol, ΔE -30.3 ± 0.5 kcal/mol
- BCC1C=CCN1: barrier 44.0 ± 0.5 kcal/mol, ΔE 7.1 ± 0.5 kcal/mol

# C=CO.Nc1ccc[nH]1
- N[C@]12C=C[C@H](N1)[C@@H](O)C2: barrier 32.1 ± 0.6 kcal/mol, ΔE -5.5 ± 0.6 kcal/mol
- C[C@H](O)[C@@H]1C=CNC1=N: barrier 32.7 ± 0.6 kcal/mol, ΔE -16.2 ± 0.6 kcal/mol
- NC1=CCC(CC=O)N1: barrier 34.8 ± 0.6 kcal/mol, ΔE -14.3 ± 0.7 kcal/mol
- C[C@H](O)[C@@H]1C=CN=C1N: barrier 41.1 ± 0.6 kcal/mol, ΔE -20.0 ± 0.6 kcal/mol
- C=COC1CC=C(N)N1: barrier 41.6 ± 0.6 kcal/mol, ΔE -0.9 ± 0.7 kcal/mol
- NC1=NC=CC1CCO: barrier 51.6 ± 0.6 kcal/mol, ΔE -15.6 ± 0.6 kcal/mol